Calculated reactions and barriers (electronic energies, gas phase; relative to separate molecules; products apart, ions in contact; closed-shell steps only; machine-learned potential)

reactant: C=CO[CH3:3].CCCO[CH2:1][O:2]C
product: C=CO[CH2:3][CH2:1]OCCC.C[OH:2]
bonds: broken C1–O2, C3–H4; formed C1–C3, O2–H4
reaction energy: -14 ± 2 kJ/mol
barrier: 389 ± 2 kJ/mol

reactant: CCCO[CH2:1]OC.CO[CH:3]=[CH2:2]
product: CCCO[CH:1](OC)[CH2:2][CH2:3]OC
bonds: broken C1–H4; formed C1–C2, H4–C3
reaction energy: -95 ± 2 kJ/mol
barrier: 414 ± 2 kJ/mol

reactant: COCO[CH2:1][CH2:2]C.CO[CH:4]=[CH2:3]
product: COCO[CH2:1][CH:4](OC)[CH2:3][CH2:2]C
bonds: broken C1–C2; formed C1–C4, C2–C3
reaction energy: -86 ± 2 kJ/mol
barrier: 421 ± 9 kJ/mol

reactant: COCOC[CH2:1]C.CO[CH:3]=[CH2:2]
product: COCOC[CH:1](C)[CH2:2][CH2:3]OC
bonds: broken C1–H4; formed C1–C2, H4–C3
reaction energy: -70 ± 2 kJ/mol
barrier: 426 ± 2 kJ/mol

reactant: COCO[CH2:1]C=[CH2:2].CO[CH:4]=[CH2:3]
product: COCO/[CH:1]=C/[CH2:2][CH2:3][CH2:4]OC
bonds: broken C1–H5; formed C2–C3, H5–C4
reaction energy: -85 ± 2 kJ/mol
barrier: 191 ± 2 kJ/mol

reactant: CO[CH:4]=[CH2:3].C[O:1][CH2:2]OCCl
product: CO[CH:4]([O:1]C)[CH2:3][CH2:2]OCCl
bonds: broken O1–C2; formed O1–C4, C2–C3
reaction energy: -91 ± 3 kJ/mol
barrier: 370 ± 3 kJ/mol

reactant: CO[CH2:1]OCCl.CO[CH:3]=[CH2:2]
product: CO[C@H:1](OCCl)[C@H:3](OC)[CH3:2]
bonds: broken C1–H4; formed C1–C3, H4–C2
reaction energy: -102 ± 3 kJ/mol
barrier: 403 ± 3 kJ/mol

reactant: C=[CH:3]OC.C[O:1][CH2:2]OCCl
product: C=[C:3](OC)[CH2:2]OCCl.C[OH:1]
bonds: broken O1–C2, C3–H4; formed O1–H4, C2–C3
reaction energy: -14 ± 3 kJ/mol
barrier: 412 ± 3 kJ/mol

reactant: COC[O:1][CH2:2]C(C)C.C[NH2:3]
product: CC(C)[CH2:2][NH:3]C.COC[OH:1]
bonds: broken O1–C2, N3–H4; formed O1–H4, C2–N3
reaction energy: -20 ± 3 kJ/mol
barrier: 320 ± 3 kJ/mol

reactant: COCOC[CH:1]=[CH2:2].C[NH2:3]
product: COCOC[CH:1]([CH3:2])[NH:3]C
bonds: broken N3–H4; formed C1–N3, C2–H4
reaction energy: -74 ± 3 kJ/mol
barrier: 209 ± 3 kJ/mol

reactant: COCOC[C:1]#[C:2]C.C[BH2:3]
product: COCOC/[C:1](=[CH:2]\C)[BH:3]C
bonds: broken B3–H4; formed C1–B3, C2–H4
reaction energy: -199 ± 3 kJ/mol
barrier: 6 ± 3 kJ/mol

reactant: COCOC[C:1](C)=[CH2:2].C[BH2:3]
product: COCOC[CH:1](C)[CH2:2][BH:3]C
bonds: broken B3–H4; formed C1–H4, C2–B3
reaction energy: -128 ± 3 kJ/mol
barrier: 2 ± 3 kJ/mol

reactant: C[P:3](C)(C)=[CH2:2].SCOCO[CH3:1]
product: C[P:3](C)(C)([CH2:1]OCOCS)[CH3:2]
bonds: broken C1–H4; formed C1–P3, H4–C2
reaction energy: 26 ± 3 kJ/mol
barrier: 173 ± 3 kJ/mol

reactant: C[P:3](C)(C)=[CH2:2].SCOCO[CH3:1]
product: C[PH:3](C)(C)[CH2:2][CH2:1]OCOCS
bonds: broken C1–H4; formed C1–C2, H4–P3
reaction energy: 28 ± 3 kJ/mol
barrier: 362 ± 3 kJ/mol

reactant: COCO[CH2:1]C#[N:2].C[P:4](C)(C)=[CH2:3]
product: COCO[CH:1]=C=[N:2][P:4](C)(C)(C)[CH3:3]
bonds: broken C1–H5; formed N2–P4, H5–C3
reaction energy: 39 ± 4 kJ/mol
barrier: 76 ± 4 kJ/mol

reactant: COCOC[C:1]#[N:2].C[N+](=[CH2:3])[O-:4]
product: COCOC[C:1]1=[N:2][CH2:3]N(C)[O:4]1
bonds: formed C1–O4, N2–C3
reaction energy: -101 ± 3 kJ/mol
barrier: 57 ± 3 kJ/mol

reactant: C=[N+:2](C)[O-:3].COC[O:1]CC#N
product: C=[N:2]C.COC[O+:1](CC#N)[O-:3]
bonds: broken N2–O3; formed O1–O3
reaction energy: 294 ± 3 kJ/mol
barrier: 309 ± 3 kJ/mol

reactant: C=[N+]([CH3:3])[O-:4].COC[O:1][CH2:2]C#N
product: C=[N+]([CH2-:3])[O:4][CH2:2]C#N.COC[OH:1]
bonds: broken O1–C2, C3–H5; formed O1–H5, C2–O4
reaction energy: 155 ± 3 kJ/mol
barrier: 323 ± 3 kJ/mol

reactant: C=[N+:2]([O-])[CH3:3].COC[O:1]CC#N
product: C=[N:2][O-].COC[O+:1](CC#N)[CH3:3]
bonds: broken N2–C3; formed O1–C3
reaction energy: 238 ± 3 kJ/mol
barrier: 362 ± 4 kJ/mol

reactant: C=[N+:3](C)[O-:4].COCO[CH2:1][SiH3:2]
product: C=[N:3]C.COCO[CH2:1][O:4][SiH3:2]
bonds: broken C1–Si2, N3–O4; formed C1–O4, Si2–O4
reaction energy: -244 ± 3 kJ/mol
barrier: 188 ± 3 kJ/mol

reactant: CO[CH2:1]OC[SiH3].C[N+](=[CH2:2])[O-:3]
product: CO[CH:1](OC[SiH3])[CH2:2]N(C)[OH:3]
bonds: broken C1–H4; formed C1–C2, H4–O3
reaction energy: -85 ± 3 kJ/mol
barrier: 205 ± 3 kJ/mol

reactant: COCO[CH2:1][SiH3].C[N+](=[CH2:2])[O-:3]
product: COCO[CH:1]([SiH3])[CH2:2]N(C)[OH:3]
bonds: broken C1–H4; formed C1–C2, H4–O3
reaction energy: -78 ± 3 kJ/mol
barrier: 209 ± 3 kJ/mol

reactant: C=[N+:4]([CH3:5])[O-:6].COC[O:1][CH2:2][SiH3:3]
product: C=[N:4][O:6][SiH2:3][CH3:2].COC[O:1][CH3:5]
bonds: broken O1–C2, Si3–H7, N4–C5; formed O1–C5, C2–H7, Si3–O6
reaction energy: -192 ± 3 kJ/mol
barrier: 336 ± 3 kJ/mol

reactant: C=[N+:2]([O-])[CH3:3].C[O:1]COC[SiH3]
product: C=[N:2][O-].C[O+:1](COC[SiH3])[CH3:3]
bonds: broken N2–C3; formed O1–C3
reaction energy: 216 ± 3 kJ/mol
barrier: 359 ± 3 kJ/mol

reactant: COCOC[CH:1]=[CH2:2].C[N+](=[CH2:3])[O-:4]
product: COCOC[CH:1]1[CH2:2][CH2:3]N(C)[O:4]1
bonds: formed C1–O4, C2–C3
reaction energy: -141 ± 3 kJ/mol
barrier: 57 ± 3 kJ/mol